Calculated reactions (electronic energies, gas phase; from a machine-learned potential, ±0.8 kcal/mol)

Reactant: CC1=CSN=C([C@@H]2C[C@H]2C)C1
Product: CC1=C[SH+][N-]C(C2CC2C)=C1
Barrier: 35.7 kcal/mol